Easiest reactions found, calculated (gas phase, no zero-point energy; reactants and products apart; closed-shell steps only; ±0.7 kcal/mol)

{
 "reactant": "C=CC(C)ON.CB1C(C)N1C",
 "reactions_kcal_mol": [
  {
   "product": "CB1N(C)[C@@]1(C)CC[C@@H](C)ON",
   "barrier": 86.6,
   "reaction_energy": -25.8,
   "type": "addition"
  }
 ]
}

---

{
 "reactant": "C=C(CO)CC(C)Cl",
 "reactions_kcal_mol": [
  {
   "product": "C=C(/C=C/C)CO.Cl",
   "barrier": 50.9,
   "reaction_energy": 16.6,
   "type": "loss of hydrogen chloride"
  },
  {
   "product": "C=CCC(=C)CO.Cl",
   "barrier": 53.1,
   "reaction_energy": 21.9,
   "type": "loss of hydrogen chloride"
  },
  {
   "product": "C=C(C)CO.C=CCl",
   "barrier": 64.4,
   "reaction_energy": 27.9
  },
  {
   "product": "C[C@@H](Cl)C[C@]1(C)CO1",
   "barrier": 67.9,
   "reaction_energy": 8.8
  }
 ]
}

---

{
 "reactant": "CCC(C)(C)C(C)C(=N)N",
 "reactions_kcal_mol": [
  {
   "product": "CCC(C)(C)C(C)C#N.N",
   "barrier": 64.6,
   "reaction_energy": 5.4,
   "type": "loss of ammonia"
  },
  {
   "product": "CCC(C)(C)CC.N=C=N",
   "barrier": 99.5,
   "reaction_energy": 20.6
  },
  {
   "product": "C=C(C)CC.CCC(=N)N",
   "barrier": 103.8,
   "reaction_energy": 20.6
  },
  {
   "product": "CCC(C)(C)CC.N#CN",
   "barrier": 104.5,
   "reaction_energy": 17.1
  },
  {
   "product": "CCC(C)(C)C(C)N.[C-]#[NH+]",
   "barrier": 109.8,
   "reaction_energy": 37.2
  }
 ]
}